Addition, calculated barrier and reaction energy (electronic energies, gas phase; relative to separate molecules; closed-shell steps only; machine-learned potential, ±3 kJ/mol)

barrier, reaction energy in kJ/mol
C#N.O=C/C=C/C1CO1 | [C-]#[N+][C@H](O)/C=C/[C@@H]1CO1 | 212 | 24
C#N.C=CCN | N=CC/C=C/N | 144 | -63
C=CCN.CCO | CCOC(C)CN | 216 | -86
CC(=O)CCN.c1c[nH]cn1 | C[C@](O)(CCN)[C@H]1C=NC=N1 | 168 | 24
C#N.CC(=O)/C=C/C=O | CC(=O)C=C=COC=N | 211 | 56
C=CC(=C)C.O=C/C=C\Cl | C=CC(=C)CC(O)/C=C\Cl | 133 | -50
C=COC.O=C/C=C\S | COC(C)S/C=C\C=O | 146 | -92
NC[SiH3].c1cc[nH]c1 | [SiH3]CNC1C=CCN1 | 271 | 30
C=CC=O.Nc1ccccc1 | C=CC(=O)C1C=CCC(N)=C1 | 251 | 25
Cl.O=C/C=C/CCl | O/C=C/C(Cl)CCl | 144 | -38